Calculated reactions, lowest barriers found (gas phase, electronic energies; products apart; closed-shell steps only; machine-learned potential)

Start: CNCC(C)(O)Br

| product | reaction energy (eV) | barrier (eV) | kind |
|---|---|---|---|
| Br.CNCC(C)=O | 0.66 ± 0.02 | 1.24 ± 0.02 | loss of hydrogen bromide |
| Br.CN/C=C(\C)O | 1.14 ± 0.02 | 1.75 ± 0.02 | loss of hydrogen bromide |
| CN/C=C(\C)Br.O | 0.87 ± 0.02 | 3.67 ± 0.02 | loss of water |
| CC(=O)Br.CNC | 0.65 ± 0.02 | 3.97 ± 0.02 | loss of dimethylamine |

Start: C=CC=C=CC1CC1

| product | reaction energy (eV) | barrier (eV) | kind |
|---|---|---|---|
| C/C=C\C#CC1CC1 | -0.13 ± 0.01 | 2.10 ± 0.01 | [1,5] hydrogen shift |
| C/C=C\C1=CC12CC2 | 1.08 ± 0.01 | 3.09 ± 0.02 |  |
| C1=CC2=CC2CCC1 | -0.10 ± 0.01 | 3.10 ± 0.09 |  |
| C=C/C=C\C=C1CC1 | -0.21 ± 0.01 | 3.30 ± 0.02 | [1,3] hydrogen shift |
| C#C/C=C\CC1CC1 | 0.09 ± 0.01 | 3.56 ± 0.01 | [1,5] shift of a group |

Start: C[C@H]1CONO[C@]1(C)N=N

| product | reaction energy (eV) | barrier (eV) | kind |
|---|---|---|---|
| C=CCONO/C(C)=N/N | 0.54 ± 0.03 | 2.41 ± 0.03 |  |
| C[C@H]1CO[C@]1(C)N=N.N=O | 0.75 ± 0.09 | 3.51 ± 0.03 |  |

Start: NN1C=NOC1

| product | reaction energy (eV) | barrier (eV) | kind |
|---|---|---|---|
| N=CN(N)C=O | -2.13 ± 0.02 | 2.15 ± 0.09 |  |
| NN1[C]NOC1 | 1.07 ± 0.02 | 2.67 ± 0.02 | [1,2] hydrogen shift |
| N[N+]1=CON[CH-]1 | 2.41 ± 0.02 | 3.20 ± 0.02 | hydrogen shift |
| C1ONC2NN12 | 0.89 ± 0.02 | 3.40 ± 0.02 |  |

Start: C=C=C[Si](C)(C)C

| product | reaction energy (eV) | barrier (eV) | kind |
|---|---|---|---|
| C#CC[Si](C)(C)C | 0.10 ± 0.02 | 2.27 ± 0.02 | [1,3] shift of a group |
| C=C(C)C=[Si](C)C | 0.73 ± 0.02 | 3.27 ± 0.03 | [1,3] shift of a group |
| C.C#CC=[Si](C)C | 2.11 ± 0.02 | 3.57 ± 0.02 | loss of methane |
| C=C=C.C=[Si](C)C | 2.51 ± 0.02 | 3.80 ± 0.03 |  |
| C.C=C=C=[Si](C)C | 2.16 ± 0.02 | 3.89 ± 0.02 | loss of methane |

Start: CC(=O)CC=C=Cc1ccncc1

| product | reaction energy (eV) | barrier (eV) | kind |
|---|---|---|---|
| C[C@]1(O)C[C@H]1C#Cc1ccncc1 | 0.86 ± 0.04 | 2.07 ± 0.04 |  |
| Cc1ccc(/C=C2/C=CN=CC2)o1 | -0.19 ± 0.04 | 2.83 ± 0.04 |  |
| CC(=O)CC1=CC=C2C=CN=CC21 | -0.03 ± 0.04 | 2.89 ± 0.04 |  |

Start: CCN(O)C(N)(F)N=C=O

| product | reaction energy (eV) | barrier (eV) | kind |
|---|---|---|---|
| C/C=N/O.N/C(F)=N/C=O | 0.92 ± 0.03 | 2.16 ± 0.03 |  |
| CCN1OC(O)=NC1(N)F | 0.00 ± 0.03 | 2.55 ± 0.03 |  |
| C/C=N/C(N)(F)N=C=O.O | -0.95 ± 0.03 | 2.93 ± 0.03 | loss of water |
| C/C=N\C(N)(F)N=C=O.O | -0.82 ± 0.03 | 2.94 ± 0.03 | loss of water |
| CCN1OC(=O)NC1(N)F | -0.60 ± 0.03 | 3.02 ± 0.03 |  |

Start: CC1(C)CSSS1

| product | reaction energy (eV) | barrier (eV) | kind |
|---|---|---|---|
| CC1(C)CSS1=S | 0.86 ± 0.02 | 1.80 ± 0.09 | [1,2] shift of a group |
| C=C(C)CSSS | 0.57 ± 0.02 | 2.40 ± 0.02 |  |
| CC(C)(C=S)SS | 0.75 ± 0.02 | 2.78 ± 0.09 |  |
| CC1CSSSC1 | -0.11 ± 0.02 | 3.45 ± 0.02 |  |

Start: CC1(O)CCN1CN=C=O

| product | reaction energy (eV) | barrier (eV) | kind |
|---|---|---|---|
| CC(=O)CCNCN=C=O | -0.49 ± 0.03 | 1.73 ± 0.03 |  |
| C=C(O)CCNCN=C=O | 0.01 ± 0.03 | 2.82 ± 0.03 |  |
| C.O=C=NCN1CCC1=O | -0.10 ± 0.03 | 3.49 ± 0.03 | loss of methane |

Start: CC1=C=N[C@H](O)O[C@H]1F

| product | reaction energy (eV) | barrier (eV) | kind |
|---|---|---|---|
| C/C(C#N)=C/F.O=CO | -1.83 ± 0.03 | 0.42 ± 0.03 | retro-[4+2] cycloaddition |
| C[C@@H](C#N)[C@H](F)OC=O | -2.63 ± 0.03 | 0.52 ± 0.03 |  |
| CC#C/N=C\O.O=CF | -0.57 ± 0.03 | 0.98 ± 0.03 | retro-[4+2] cycloaddition |

Start: CCCN1N=CO1

| product | reaction energy (eV) | barrier (eV) | kind |
|---|---|---|---|
| CCC/N=N/C=O | -1.70 ± 0.02 | 0.60 ± 0.02 | ring opening |
| CCC/N=N\C=O | -1.34 ± 0.02 | 0.98 ± 0.09 | ring opening |
| C1N=NO1.C=CC | 0.76 ± 0.02 | 2.26 ± 0.02 | loss of propene |

Start: CC(=S)C1=CC(C)(C)S1

| product | reaction energy (eV) | barrier (eV) | kind |
|---|---|---|---|
| CC(=S)C(=S)C=C(C)C | 0.06 ± 0.03 | 1.31 ± 0.03 | ring opening |
| C=C(S)C1=CC(C)(C)S1 | 0.24 ± 0.03 | 2.65 ± 0.03 | [1,3] hydrogen shift |
| C/C(S)=C1\S[C@]2(C)C[C@H]12 | 0.58 ± 0.03 | 2.72 ± 0.03 |  |